Partners for O=CC1C=CCC1: lowest computed barriers found (electronic energies, gas phase; relative to the pair in contact; products in contact; ±0.6 kcal/mol)

| partner | products | barrier (kcal/mol) | reaction energy (kcal/mol) |
|---|---|---|---|
| nitronium | O=C[C@@H]1CC=C[C@@H]1[N+](=O)O | 5 | -33 |
| hydroxide | O.O=[C-]C1C=CCC1 | 8 | +5 |
| methaniminium | [NH3+]CC1C=C(C=O)CC1 | 10 | -29 |
| cyanide | C#N.[O-]/C=C1\C=CCC1 | 12 | +4 |
| azide ion | O=C[C@@H]1CC[C@@H]2[N-]N=N[C@H]12 | 24 | -4 |
| bromide | [O-]/C=C/C=C\CCBr | 49 | +33 |